Calculated reactions (electronic energies, gas phase; from a machine-learned potential)

CC1=C(Cl)C(C)(S)CO1
  Cc1coc(C)c1Cl.S   activation energy 1.98 ± 0.03 eV
  C[C@]12CO[C@](C)(S1)[C@H]2Cl   activation energy 2.04 ± 0.03 eV
  C[C@@H]1OC[C@@]2(C)S[C@@]12Cl   activation energy 2.76 ± 0.09 eV
  CO/C(C)=C(/Cl)C(C)=S   activation energy 3.48 ± 0.03 eV
  CC1=C(Cl)C(CS)CO1   activation energy 3.58 ± 0.03 eV
  C/C(S)=C/O/C(C)=C/Cl   activation energy 4.15 ± 0.09 eV

* * *

C[SiH2]/C=C/N(O)C=O
  C[SiH2]C/C=N/O.[C-]#[O+]   activation energy 2.31 ± 0.03 eV
  C[SiH2]C(O)/C=N\C=O   activation energy 2.71 ± 0.02 eV
  C#C[SiH2]C.O/C=N/O   activation energy 2.76 ± 0.03 eV
  C[SiH2][C@@H]1C=N[C@H](O)O1   activation energy 2.85 ± 0.02 eV
  C[SiH2]C1C=N1.O.[C-]#[O+]   activation energy 2.99 ± 0.02 eV
  C/[SiH]=C/C=[N+](/[O-])CO   activation energy 3.20 ± 0.03 eV
  C[SiH2]CC1ON1C=O   activation energy 3.35 ± 0.02 eV
  C[SiH2]C=C=NC=O.O   activation energy 3.62 ± 0.02 eV

* * *

C[C@@H](Br)[C@@H](F)/C(Cl)=C(\S)NO
  CC(Br)/C=C(\Cl)C(=S)NO.F   activation energy 1.19 ± 0.03 eV
  C[C@@H](Br)[C@@H](F)/C(Cl)=C(\[S-])[NH2+]O   activation energy 1.37 ± 0.03 eV
  C[C@@H](Br)[C@@H](F)[C@]1(Cl)SC1=N.O   activation energy 1.61 ± 0.03 eV
  Br.C=CC(F)/C(Cl)=C(\S)NO   activation energy 2.63 ± 0.03 eV
  CCBr.ONC(=S)/C(Cl)=C/F   activation energy 2.63 ± 0.03 eV
  Br.C/C=C(F)/C(Cl)=C(\S)NO   activation energy 2.66 ± 0.03 eV
  CCBr.ONC(=S)/C(Cl)=C\F   activation energy 2.91 ± 0.03 eV